[1,5] hydrogen shift: 15 computed examples (gas phase, no zero-point energy; closed-shell steps only)

(barrier, reaction energy; eV)
BC/C(CO)=N\C>>[BH3-]CC(CO)=[N+]=C  1.95 ± 0.02  +1.01 ± 0.02
BC/C=C(/F)C=N>>B/C=C\C(F)=C/N  1.74 ± 0.02  +0.04 ± 0.02
C/C(=C/C=O)C(C)O>>C/C(O)=C(C)\C=C/O  1.40 ± 0.01  +0.13 ± 0.01
C=NC1=C(/C=C\CC)N1O>>CCC=C=C1/C(=N\C)N1O  2.41 ± 0.03  +0.45 ± 0.03
CC1=C(C#N)C=C=CO1>>C=C1OC=C=CC1=C=N  2.96 ± 0.03  +1.48 ± 0.03
CSC1=CCC(C)=C1C>>CSC1=C(C)C(C)C=C1  1.33 ± 0.03  +0.07 ± 0.03
CC12C=CC=C(CCC1)N2>>CC12CC=CC(=CCC1)N2  2.07 ± 0.03  +0.05 ± 0.03
CC#C/C(F)=C/CP(C)F>>C=C=C=C(F)CCP(C)F  3.10 ± 0.03  +0.60 ± 0.03
CC(=C\S)/C(=C/S)C(O)=S>>C/C(CS)=C(/C=S)C(O)=S  2.56 ± 0.03  +0.13 ± 0.03
C=C(CSC)N=O>>C=[S+]C/C(C)=N/[O-]  1.64 ± 0.02  +1.31 ± 0.09
C=C=C1CC(F)=C1Cl>>C=CC1=C(Cl)C(F)=C1  3.29 ± 0.02  +0.74 ± 0.02
C=N/C(SC)=C(\Br)NC>>C=[S+]/C([N-]C)=C(/Br)NC  2.21 ± 0.09  +2.00 ± 0.09
NC(Br)/N=N\C#CCl>>N/C(Br)=N/N=C=CCl  1.94 ± 0.02  -1.36 ± 0.02
NC(Br)/N=N\C#CCl>>N/C(Br)=N\N=C=CCl  2.04 ± 0.02  -1.36 ± 0.02
CC/C(O)=C(\N)C(C)=O>>CCC(=O)/C(N)=C(/C)O  0.14 ± 0.03  +0.01 ± 0.03